Hydrogen shift, calculated (gas phase, no zero-point energy; closed-shell steps only; machine-learned potential, ±0.6 kcal/mol)

(barrier, reaction energy; kcal/mol)
N#CC1=COCP1>>N#CC1=C[OH+]C[P-]1  65  61
C[C@H]1NC=CS[C@@H]1F>>CC1N=C[CH-][SH+]C1F  59  50
COC1=NCCC1=N>>COC1=[NH+]CC=C1[NH-]  99  42
BC1=C(C)CC=NO1>>[BH2-]=C1[OH+]N=CC=C1C  45  33
CCCN1CCCC1>>CCC[NH+]1C[CH-]CC1  77  72
CC1=COCCC(=N)N1C>>CC1=[N+](C)C([NH-])=CCOC1  52  40